Computed reactions, easiest found (gas phase, electronic energies; closed-shell steps only; machine-learned potential)

reaction, barrier, reaction energy (kJ/mol)
N#CC[C@@H]1C=CCC[C@H]1C1CC1 >> C=CC[C@@H]1CCC=C[C@H]1CC#N  306 ± 9  -17 ± 4